Calculated reaction energies (electronic energies, gas phase; reactants and products apart; ±0.6 kcal/mol)

# NCC(=C=O)N1CC1O

| product | reaction energy (kcal/mol) | kind |
|---|---|---|
| NC/C(C=O)=N/CC=O | -27.0 |  |
| C=C(O)/N=C(\C=O)CN | -27.5 |  |
| NCC(=C=O)NCC=O | -18.2 |  |
| CN(C=O)C(=C=O)CN | -33.9 |  |
| [CH2-]/[N+](=C\O)C(=C=O)CN | 22.5 | ring opening |

# C=C=C=C.C=CC(F)C=S

| product | reaction energy (kcal/mol) | kind |
|---|---|---|
| C#CC(=C)CCC(F)C=S | -37.3 | addition |
| F[C@@H](C=S)[C@@H]1CC#CCC1 | -18.6 | [4+2] cycloaddition |
| C=C=CCC/C=C(\F)C=S | -39.6 | addition |

# OCCC(=S)Br.S/C(=C\Cl)[C-]1C2O[S+]12

| product | reaction energy (kcal/mol) | kind |
|---|---|---|
| OCC[C@@]1(Br)S[C@@H]2OSC2=C(S)[C@@H]1Cl | -29.0 |  |
| OC/C=C(/Br)SC(S)(CCl)[C-]1C2O[S+]12 | -11.4 | addition |
| OCCC(S)(Br)S/C(=C\Cl)[C-]1C2O[S+]12 | -12.9 | addition |

# CC(=O)C(CO)NCO

| product | reaction energy (kcal/mol) | kind |
|---|---|---|
| C=O.CC(=O)C(N)CO | 16.4 | loss of formaldehyde |
| C[C@@]1(O)OC[C@H]1NCO | 15.3 |  |
| C=NC(CO)C(C)=O.O | 15.0 | loss of water |
| C=C(NCO)C(C)=O.O | 4.2 | loss of water |
| C/C(O)=C(/CO)NCO | 11.9 | [1,3] hydrogen shift |
| C[C@@]1(O)[C@H](CO)N1CO | 20.8 |  |
| C=C(O)C(CO)NCO | 12.1 | [1,3] hydrogen shift |
| C=O.CC(=O)CNCO | 21.6 | loss of formaldehyde |